Lowest calculated barriers found (electronic energies, gas phase; products apart; closed-shell steps only; machine-learned potential)

# CO/C=C\NC(C)C
* C=CC.COCC=N, barrier 59 ± 1 kcal/mol   energy change +21 ± 1 kcal/mol
* C=CC.CO/C=C\N, barrier 75 ± 1 kcal/mol   energy change +20 ± 1 kcal/mol
# C/C=C\C(S)C(C)=O
* C/C=C\[C@@H]1S[C@]1(C)O, barrier 34 ± 1 kcal/mol   energy change +7 ± 1 kcal/mol
* C=C[C@@H]1[C@H](S)[C@]1(C)O, barrier 45 ± 1 kcal/mol   energy change +20 ± 1 kcal/mol
* CC[C@@H]1S[C@H]1C(C)=O, barrier 54 ± 1 kcal/mol   energy change -6 ± 1 kcal/mol
* C=C/C=C\C(C)=O.S, barrier 59 ± 1 kcal/mol   energy change +16 ± 1 kcal/mol
* C=C/C=C\S.CC=O, barrier 68 ± 1 kcal/mol   energy change +25 ± 1 kcal/mol
* C[C@@H]1C=C(S)[C@@H](C)O1, barrier 69 ± 1 kcal/mol   energy change 0 ± 1 kcal/mol
* C=C(O)C(S)/C=C\C, barrier 72 ± 1 kcal/mol   energy change +11 ± 1 kcal/mol
# CON=C=C(F)C(=O)C1=CC1
* C=O.N#CC(F)C(=O)C1=CC1, barrier 24 ± 2 kcal/mol   energy change -43 ± 1 kcal/mol
* CON=C=C(F)C(O)=C1C=C1, barrier 64 ± 1 kcal/mol   energy change +16 ± 1 kcal/mol
# C=CC/C(F)=N/C(=O)ON
* NOC1=N[C@@]2(F)C[C@H]2CO1, barrier 48 ± 1 kcal/mol   energy change +18 ± 1 kcal/mol
* C=CCC(F)N=C=O.N=O, barrier 60 ± 1 kcal/mol   energy change +32 ± 1 kcal/mol
* NOC1=N[C@@]2(F)C[C@@H]2CO1, barrier 62 ± 1 kcal/mol   energy change +58 ± 1 kcal/mol
* C=CC/C(F)=N/C1(O)NO1, barrier 68 ± 1 kcal/mol   energy change +23 ± 1 kcal/mol
# NCC[C@@]1(F)N[C@@]1(P)Br
* Br.NCCC1(F)N=C1P, barrier 33 ± 1 kcal/mol   energy change +20 ± 1 kcal/mol
* NCC/C(F)=[NH+]\[C-](P)Br, barrier 41 ± 1 kcal/mol   energy change +26 ± 1 kcal/mol
* N=C(P)C(F)(Br)CCN, barrier 43 ± 1 kcal/mol   energy change -11 ± 1 kcal/mol
* NCCC(N)(F)C(=P)Br, barrier 52 ± 1 kcal/mol   energy change -15 ± 1 kcal/mol
* F.NCCC1=NC1(P)Br, barrier 57 ± 1 kcal/mol   energy change +17 ± 1 kcal/mol
* F.NC/C=C1/NC1(P)Br, barrier 63 ± 1 kcal/mol   energy change +26 ± 1 kcal/mol
* NCC[C@]1(Br)N[C@@]1(F)P, barrier 80 ± 1 kcal/mol   energy change +3 ± 1 kcal/mol
# C=C(C=O)C1(NC)NO1
* C=C(C=O)C1([NH2+]C)[N-]O1, barrier 48 ± 1 kcal/mol   energy change +35 ± 1 kcal/mol
* C=C(C=O)/C(=N/O)NC, barrier 56 ± 1 kcal/mol   energy change -19 ± 1 kcal/mol
* C=C(C=O)/C(=N\O)NC, barrier 57 ± 1 kcal/mol   energy change -19 ± 1 kcal/mol